Computed reactions, easiest found (gas phase, electronic energies; products apart; closed-shell steps only; machine-learned potential)

**C[SiH2][C@@H]1OCC(C)(C)[C@H]1N**
- C[SiH2]C(C=N)OCC(C)C: activation energy 409 ± 3 kJ/mol; ΔE = 54 ± 3 kJ/mol

**CC(O)CCNO**
- CC(O)CC=N.O: activation energy 259 ± 2 kJ/mol; ΔE = -104 ± 2 kJ/mol
- C/C=C/CNO.O: activation energy 286 ± 2 kJ/mol; ΔE = 62 ± 2 kJ/mol
- C=CCCNO.O: activation energy 299 ± 2 kJ/mol; ΔE = 71 ± 2 kJ/mol
- C=CC(C)O.NO: activation energy 303 ± 2 kJ/mol; ΔE = 93 ± 2 kJ/mol
- CC=O.CCNO: activation energy 385 ± 2 kJ/mol; ΔE = 61 ± 2 kJ/mol

**N=C1C=CNSO1**
- O=C1C=C[NH+]([S-])N1: activation energy 219 ± 9 kJ/mol; ΔE = 82 ± 2 kJ/mol
- N=C(O)/C=C\N=S: activation energy 265 ± 2 kJ/mol; ΔE = 57 ± 9 kJ/mol
- N=C1CC2N=S2O1: activation energy 334 ± 2 kJ/mol; ΔE = 106 ± 2 kJ/mol

**CC1(N)C(=O)N1Cl**
- CC(=[NH2+])/C([O-])=N/Cl: activation energy 4 ± 2 kJ/mol; ΔE = -74 ± 2 kJ/mol
- CC(N)(Cl)N=C=O: activation energy 21 ± 2 kJ/mol; ΔE = -256 ± 2 kJ/mol
- CC(=[NH2+])/C([O-])=N\Cl: activation energy 47 ± 2 kJ/mol; ΔE = -23 ± 2 kJ/mol
- C/C(N)=N\Cl.[C-]#[O+]: activation energy 99 ± 2 kJ/mol; ΔE = -120 ± 2 kJ/mol

**CNc1c[nH]nc1C**
- CNc1cn[nH]c1C: activation energy 199 ± 2 kJ/mol; ΔE = 7 ± 2 kJ/mol
- CNC1=C(C)N=NC1: activation energy 215 ± 2 kJ/mol; ΔE = 89 ± 2 kJ/mol
- C/N=C1\CNN=C1C: activation energy 338 ± 2 kJ/mol; ΔE = 67 ± 2 kJ/mol
- C=C1NNC=C1NC: activation energy 347 ± 2 kJ/mol; ΔE = 129 ± 2 kJ/mol

**C=C1CPN1C**
- CC1=[N+](C)[P-]C1: activation energy 229 ± 2 kJ/mol; ΔE = 54 ± 2 kJ/mol